Computed reactions, easiest found (gas phase, no zero-point energy; relative to separate molecules; products apart, ions in contact; closed-shell steps only; machine-learned potential)

**C=C(CF)NO.OC1CNSC1**

| product | reaction energy (kJ/mol) | barrier (kJ/mol) |
|---|---|---|
| C[C@](CF)(NO)N1C[C@@H](O)CS1 | -75 ± 4 | 213 ± 4 |
| ON[C@H](CF)CO[C@H]1CNSC1 | -52 ± 4 | 261 ± 4 |

**C=CNCC#N.ONCCS**

| product | reaction energy (kJ/mol) | barrier (kJ/mol) |
|---|---|---|
| N#CCNCCSCCNO | -73 ± 3 | 242 ± 3 |

**CC(CO)ON.CNN1CC1=S**

| product | reaction energy (kJ/mol) | barrier (kJ/mol) |
|---|---|---|
| CC(CO)O[NH-].CN[N+]1=C(S)C1 | 199 ± 9 | 235 ± 9 |

**O=C1CC1CO**

| product | reaction energy (kJ/mol) | barrier (kJ/mol) |
|---|---|---|
| C=C(O)CC=O | -108 ± 1 | 140 ± 1 |
| C=CCO.[C-]#[O+] | -74 ± 1 | 149 ± 1 |
| C=C(O)/C=C/O | -89 ± 1 | 180 ± 1 |
| C=O.CC=C=O | -3 ± 1 | 184 ± 1 |
| CC1COC1=O | -158 ± 1 | 232 ± 1 |
| O[C@]12C[C@H]1CO2 | 29 ± 1 | 233 ± 1 |

**CC(C)SC#CCCS**

| product | reaction energy (kJ/mol) | barrier (kJ/mol) |
|---|---|---|
| C=CC.S=C=CCCS | 64 ± 3 | 189 ± 3 |
| C=C=CSC(C)C.C=S | 125 ± 3 | 193 ± 3 |
| CC(C)SC1=CSCC1 | -129 ± 3 | 251 ± 3 |
| C=CC#CSC(C)C.S | 83 ± 3 | 308 ± 3 |
| C=C[C]SC(C)C.C=S | 250 ± 3 | 314 ± 9 |
| CC(C)SC(S)=C1CC1 | 19 ± 3 | 335 ± 3 |

**CC(N)C(=O)C=N**

| product | reaction energy (kJ/mol) | barrier (kJ/mol) |
|---|---|---|
| CC=N.NC=C=O | 132 ± 2 | 249 ± 2 |
| CC(N)C(O)=C=N | 89 ± 2 | 326 ± 2 |

**C=N/C=C1\CCN=C=N1**

| product | reaction energy (kJ/mol) | barrier (kJ/mol) |
|---|---|---|
| C=C.C=NC=C=NC#N | 86 ± 3 | 149 ± 3 |
| C/N=C\C1=CCN=C=N1 | 32 ± 3 | 179 ± 3 |
| C=C=CN=C.C=NC#N | 90 ± 3 | 202 ± 3 |
| C=NCC12CC=NC1=N2 | 103 ± 3 | 341 ± 3 |
| C1=NCCC(C2C=N2)=N1 | -52 ± 3 | 426 ± 3 |

**CNC(C)(O)/N=C/N**

| product | reaction energy (kJ/mol) | barrier (kJ/mol) |
|---|---|---|
| CC(=O)/N=C/N.CN | 17 ± 2 | 143 ± 2 |
| C/N=C(C)\N=C\N.O | 44 ± 2 | 175 ± 2 |
| CNC(C)=O.N=CN | -14 ± 2 | 179 ± 2 |
| CNC(C)(O)NC=N | -2 ± 2 | 208 ± 2 |
| C/C(O)=N/CN.C=N | 91 ± 2 | 221 ± 2 |

**CC[C@](O)(C[SiH3])[Si@H](C)S**

| product | reaction energy (kJ/mol) | barrier (kJ/mol) |
|---|---|---|
| CCC(O)C[SiH3].C[SiH]=S | 84 ± 3 | 239 ± 3 |
| CC/C(=C\[SiH3])[SiH](C)S.O | 33 ± 3 | 245 ± 3 |
| CCC(=O)C[SiH3].C[SiH-][SH2+] | 282 ± 3 | 263 ± 3 |
| C/C=C(\C[SiH3])[SiH](C)S.O | 22 ± 3 | 265 ± 3 |
| CC[C@]1(O)C[SiH2]C[Si@@H]1S.[H][H] | 31 ± 3 | 332 ± 3 |
| CC.C[SiH](S)C(=O)C[SiH3] | 38 ± 3 | 364 ± 3 |
| CCC(=O)[SiH](C)S.C[SiH3] | 36 ± 3 | 364 ± 3 |

**C[Si@H]1[C@@H]2C=N[C@@]1(O)O2**

| product | reaction energy (kJ/mol) | barrier (kJ/mol) |
|---|---|---|
| C[SiH]1OC=CN=C1O | -239 ± 2 | 65 ± 2 |
| C[SiH]1C=CN=C(O)O1 | -296 ± 2 | 151 ± 3 |

**C=C=C(C)N=C.NC(=O)C1NO1**

| product | reaction energy (kJ/mol) | barrier (kJ/mol) |
|---|---|---|
| C=C1C(C)=NCO[C@]1(N)[C@@H]1NO1 | -140 ± 4 | 117 ± 4 |
| C=C/C(C)=N\CC1(C(N)=O)NO1 | -191 ± 4 | 185 ± 4 |

**CPN1CC1N.NCSCS**

| product | reaction energy (kJ/mol) | barrier (kJ/mol) |
|---|---|---|
| CPN[C@H](N)C[C@@H](S)SCN | -157 ± 3 | 311 ± 4 |